Calculated reactions and barriers (gas phase, no zero-point energy; products apart; closed-shell steps only)

C#C[B:1](N)[CH2:2][CH3:3] → C#C[BH:1]N.[CH2:2]=[CH2:3] (loss of ethylene): broken B1–C2, C3–H4; formed B1–H4; barrier 58.6 ± 0.4 kcal/mol, energy change 34.3 ± 0.4 kcal/mol

C#[C:1][B:2](CC)[NH2:3] → C#[CH:1].CC[B:2]=[NH:3] (loss of acetylene): broken C1–B2, N3–H4; formed C1–H4; barrier 84.0 ± 0.4 kcal/mol, energy change 44.3 ± 0.4 kcal/mol

CCB([C:2]#[CH:1])[NH2:3] → CCB1[C:2](=[CH2:1])[NH:3]1 (rearrangement): broken N3–H4; formed C1–H4, C2–N3; barrier 85.4 ± 0.4 kcal/mol, energy change 30.7 ± 0.4 kcal/mol

NB(C[CH3:3])[C:2]#[CH:1] → NB1C[CH2:3][CH:1]=[CH:2]1 (rearrangement): broken C3–H4; formed C1–C3, C2–H4; barrier 85.8 ± 2.0 kcal/mol, energy change -23.1 ± 0.4 kcal/mol